Calculated reaction energies (electronic energies, gas phase; reactants and products apart; closed-shell steps only)

**C1=CNOCC1.NNC[SiH3]**
→ NN(C[SiH3])C1CCONC1: ΔE = -19.6 ± 0.7 kcal/mol  (addition)

* * *

**COCCOC(=O)/C=C\CO**
→ COCCOC1(O)C=CCO1: ΔE = +9.3 ± 0.5 kcal/mol
→ C=COC.O=C(O)/C=C\CO: ΔE = +10.5 ± 0.4 kcal/mol
→ COCCOC(=O)CC1CO1: ΔE = +11.9 ± 0.4 kcal/mol
→ C=CC(=O)OCCOC.C=O: ΔE = +20.4 ± 0.4 kcal/mol  (loss of formaldehyde)

* * *

**CC(=O)O/C=C/C(=O)OCC(N)=O**
→ CC(=O)O/C=C/C1(O)NC(=O)CO1: ΔE = +8.6 ± 0.9 kcal/mol
→ C=C=O.NC(=O)COC(=O)CC=O: ΔE = +26.9 ± 0.9 kcal/mol  (loss of ketene)
→ CC(=O)O/C=C/C(=O)NC(=O)CO: ΔE = +8.0 ± 0.9 kcal/mol

* * *

**C=C(O)C(C)C=C=C(C)OC**
→ C=C(O)C(C)CC#CC.C=O: ΔE = +11.9 ± 0.4 kcal/mol  (loss of formaldehyde)
→ COC(C)=C=CC(C)C(C)=O: ΔE = -11.5 ± 0.4 kcal/mol  ([1,3] hydrogen shift)
→ COC(C)=C=C/C(C)=C(\C)O: ΔE = -5.5 ± 0.4 kcal/mol  ([1,3] hydrogen shift)

* * *

**CC1=C(Br)OSOC(=S)O1.O=C(Br)C1=COO1**
→ C=C1OC(=S)OSO[C@]1(Br)[C@@]1(C(=O)Br)COO1: ΔE = -21.0 ± 1.2 kcal/mol  (addition)

* * *

**C=C1CCCC1C#CNS**
→ C=C1CCCC1C=C=[NH+][S-]: ΔE = +1.8 ± 0.7 kcal/mol  ([1,4] hydrogen shift)
→ C=C1CCC/C1=C/[C]NS: ΔE = +7.9 ± 0.7 kcal/mol  ([1,2] hydrogen shift)
→ C#CCCCC=C=CNS: ΔE = +24.0 ± 0.7 kcal/mol
→ C1#C[C@H]2CCC[C@@H]2CSN1: ΔE = +1.6 ± 0.7 kcal/mol

* * *

**N#CCOC(=O)/C=C\CC(=O)O**
→ N#CCO.O=C=C/C=C/C(=O)O: ΔE = +32.1 ± 0.8 kcal/mol
→ N#CCOC(=O)[C@H]1C[C@@H]1C(=O)O: ΔE = +1.5 ± 0.8 kcal/mol
→ N#CCOC(=O)/C=C\C=C(O)O: ΔE = +15.8 ± 0.8 kcal/mol  ([1,3] hydrogen shift)
→ C/C=C\C(=O)OCC#N.O=C=O: ΔE = -6.5 ± 0.8 kcal/mol  (loss of carbon dioxide)
→ N#CCOC(=O)/C=C\C=C=O.O: ΔE = +29.7 ± 0.8 kcal/mol  (loss of water)
→ N#CCOC(O)=C=CCC(=O)O: ΔE = +41.5 ± 0.8 kcal/mol  ([1,3] hydrogen shift)
→ N#CCOC(=O)C1CCC(=O)O1: ΔE = -4.7 ± 0.8 kcal/mol

* * *

**C=CC(=O)OCOC**
→ CC=C=O.COC=O: ΔE = +10.5 ± 0.3 kcal/mol
→ C=C=C(O)OCOC: ΔE = +43.6 ± 0.3 kcal/mol  ([1,3] hydrogen shift)
→ C=CC(=O)OC.C=O: ΔE = +13.2 ± 0.3 kcal/mol  (loss of formaldehyde)
→ C=C=C=O.COCO: ΔE = +53.6 ± 0.3 kcal/mol
→ CO[C@H]1OC(=O)[C@H]1C: ΔE = -7.4 ± 0.3 kcal/mol

* * *

**CC1=NONC1.CCC(C)=O**
→ CC[C@]1(C)NC[C@](C)(N=O)O1: ΔE = -24.2 ± 0.8 kcal/mol
→ CCC(C)ON1ONC=C1C: ΔE = +36.2 ± 0.8 kcal/mol  (addition)
→ C.CCC(=O)N1CC(C)=NO1: ΔE = -11.9 ± 0.8 kcal/mol
→ CC.CC(=O)N1CC(C)=NO1: ΔE = -9.6 ± 0.8 kcal/mol

* * *

**C=CC1=CC(O)C1**
→ C=CC(=C)/C=C/O: ΔE = -7.4 ± 0.3 kcal/mol  (ring opening)
→ O[C@H]1CC2=CC[C@@H]21: ΔE = +32.9 ± 0.3 kcal/mol  (ring closure (ring of 4))
→ C=CC(=C)CC=O: ΔE = -15.3 ± 0.3 kcal/mol
→ C=C/C(C)=C/C=O: ΔE = -19.3 ± 0.3 kcal/mol
→ C/C=C1\C=C(O)C1: ΔE = -3.4 ± 0.3 kcal/mol  ([1,5] hydrogen shift)

* * *

**C/C=C/C(F)Cl.ON1CC1(O)Cl**
→ C[C@H](C[C@@H](F)Cl)O[C@@]1(Cl)CN1O: ΔE = -19.6 ± 0.8 kcal/mol  (addition)

* * *

**CCC1=C(C)C(C)N1C**
→ C/C=C(C)/C(CC)=N/C: ΔE = -13.0 ± 0.6 kcal/mol  (ring opening)
→ C/C=C(C)\C(CC)=N\C: ΔE = -10.0 ± 0.6 kcal/mol  (ring opening)
→ C=CC(C)/C(CC)=N/C: ΔE = -7.5 ± 0.6 kcal/mol
→ C/C=C1/[C-](C)C(C)[NH+]1C: ΔE = +50.0 ± 0.6 kcal/mol  ([1,3] hydrogen shift)
→ C=C/C(C)=C(/CC)NC: ΔE = -7.5 ± 0.6 kcal/mol